Loss of ethanol, calculated barrier and reaction energy (gas phase, electronic energies; products apart; closed-shell steps only; ±2 kJ/mol)

barrier, reaction energy in kJ/mol
- CC(O)(C#N)CCO → CC(=O)C#N.CCO: 398, 67
- N#CC(O)(F)CCO → CCO.N#CC(=O)F: 392, 60
- CCOC(C)(C)C(C)=C=O → C=C(C)C(C)=C=O.CCO: 265, 64
- CCO[C@]1(C)CN[C@H]1C → C=C1CNC1C.CCO: 304, 95
- CCOC(=N)Br → CCO.N#CBr: 297, 97
- N#CC(O)CCO → CCO.N#CC=O: 420, 102
- C#CCC(C)COCC → C#CCC(=C)C.CCO: 313, 68
- CCOC(N)(OC)PF → CCO.CO/C(N)=P/F: 219, 38
- O=C(O)/C=C\C(=O)CCO → CCO.O=C1C=CC(=O)O1: 306, 13
- CCOC(N)(OC)PF → CCO.CO/C(N)=P\F: 225, 59
- CCOC(N)(OC)PF → CCO.COC(=N)PF: 217, 28
- N#CC(O)(CS)CCO → CCO.N#CC(=O)CS: 407, 76